Computed reactions, easiest found (gas phase, electronic energies; products apart; closed-shell steps only; machine-learned potential)

Reactions of N#CC(O)Cc1ccncc1

| product | barrier (kcal/mol) | reaction energy (kcal/mol) | kind |
|---|---|---|---|
| C=C1C=CN=CC1.N#CC=O | 59.5 ± 0.8 | 53.1 ± 0.8 |  |
| C=C1C=CN=CC1N=C=CO | 75.0 ± 0.8 | 67.9 ± 0.8 | [3,3] sigmatropic shift |
| N#C[C@@H]1C[C@]2(C=CN=CC2)O1 | 79.9 ± 0.8 | 40.5 ± 0.8 |  |
| O[C@@H]1CC2=C[C@@H]3N=C[C@H]2C1=N3 | 81.9 ± 0.8 | 77.0 ± 0.8 |  |
| N#C[C@@H]1C[C@H]2C=CN=C[C@@H]2O1 | 94.5 ± 0.9 | 32.0 ± 0.8 |  |

Reactions of CS(=O)CC(O)(C#N)S(C)(=O)=O

| product | barrier (kcal/mol) | reaction energy (kcal/mol) | kind |
|---|---|---|---|
| C[S+](O)[CH-]C(O)(C#N)S(C)(=O)=O | 51.5 ± 0.8 | 24.3 ± 0.8 | [1,3] hydrogen shift |
| CS(=O)/C=C(\O)C#N.CS(=O)O | 56.0 ± 0.9 | 20.2 ± 0.9 |  |
| C=S(=O)(O)C(O)(C#N)CS(C)=O | 73.3 ± 0.8 | 45.2 ± 0.9 | [1,3] hydrogen shift |
| CS(=O)/C=C(/C#N)S(C)(=O)=O.O | 74.3 ± 0.8 | 20.1 ± 0.9 | loss of water |
| [CH2-][S+](O)CC(O)(C#N)S(C)(=O)=O | 75.1 ± 0.8 | 35.1 ± 0.8 |  |
| [CH2-][S+]1CC(O)(S(C)(=O)=O)C(=N)O1 | 75.2 ± 0.9 | 16.5 ± 0.9 |  |
| CS(=O)CC(=O)S(C)(=O)=O.[C-]#[NH+] | 84.8 ± 0.9 | 34.7 ± 0.8 |  |

Reactions of N#CC(O)(Cl)CF

| product | barrier (kcal/mol) | reaction energy (kcal/mol) | kind |
|---|---|---|---|
| Cl.N#CC(=O)CF | 43.7 ± 0.5 | 9.8 ± 0.5 | loss of hydrogen chloride |
| Cl.N#C/C(O)=C/F | 53.7 ± 0.5 | 14.9 ± 0.5 | loss of hydrogen chloride |
| N=C(Cl)C(=O)CF | 54.2 ± 0.5 | 0.1 ± 0.5 |  |
| N#CC(O)(F)CCl | 56.7 ± 0.5 | -7.4 ± 0.5 |  |
| Cl.N#C/C(O)=C\F | 57.8 ± 0.5 | 16.6 ± 0.5 | loss of hydrogen chloride |
| OC(=C=NCl)CF | 65.6 ± 2.1 | 49.0 ± 0.5 | [1,3] shift of a group |
| O=C(Cl)CF.[C-]#[NH+] | 67.3 ± 0.5 | 20.7 ± 0.5 |  |
| F.N#CCC(=O)Cl | 76.1 ± 0.6 | -11.2 ± 0.5 | loss of hydrogen fluoride |
| CF.N#CC(=O)Cl | 103.3 ± 0.5 | 13.8 ± 0.5 | loss of fluoromethane |

Reactions of C#CCC(O)(C#N)CB(O)O

| product | barrier (kcal/mol) | reaction energy (kcal/mol) | kind |
|---|---|---|---|
| C#CCC1(O)CB(O)OC1=N | 68.3 ± 0.8 | -0.1 ± 0.8 |  |

Reactions of CC(=O)OCC(O)C#N

| product | barrier (kcal/mol) | reaction energy (kcal/mol) | kind |
|---|---|---|---|
| C[C@@]1(O)OC[C@@H](C#N)O1 | 45.5 ± 0.6 | 8.6 ± 0.6 |  |
| C[C@@]1(O)OC[C@H](C#N)O1 | 46.2 ± 0.6 | 8.2 ± 0.6 |  |
| C=C(O)C#N.CC(=O)O | 53.2 ± 0.6 | 11.8 ± 0.6 | loss of acetic acid |
| CC(=O)OCC=O.[C-]#[NH+] | 73.8 ± 0.6 | 34.3 ± 0.6 |  |
| CC1(O)N=C=C(O)CO1 | 78.0 ± 0.8 | 63.9 ± 0.7 |  |
| C=C(O)OCC(O)C#N | 78.9 ± 0.7 | 27.7 ± 0.6 | [1,3] hydrogen shift |
| C.N#CC1COC(=O)O1 | 90.9 ± 0.6 | 9.1 ± 0.6 | loss of methane |

Reactions of CSC(O)(C#N)C[N+](=O)[O-]

| product | barrier (kcal/mol) | reaction energy (kcal/mol) | kind |
|---|---|---|---|
| C=[N+]([O-])O.CSC(=O)C#N | 38.7 ± 0.7 | 20.8 ± 0.7 |  |
| CS[N+]([O-])(O)CC(=O)C#N | 44.6 ± 0.8 | 34.0 ± 0.7 |  |
| CS(=O)C(O)(C#N)CN=O | 58.9 ± 0.8 | 10.1 ± 0.7 | [1,4] shift of a group |
| C=[S+]C(O)(C#N)CN([O-])O | 66.3 ± 2.2 | 54.9 ± 2.1 | [1,6] hydrogen shift |
| CSC(O)(C#N)/C=[N+](\[O-])O | 68.1 ± 0.7 | 12.0 ± 0.7 | [1,3] hydrogen shift |
| CSC(O)(C#N)/C=[N+](/[O-])O | 69.0 ± 0.7 | 17.9 ± 0.7 | [1,3] hydrogen shift |
| CSC(O)(C#N)CON=O | 69.9 ± 0.7 | 1.6 ± 0.7 | [1,2] shift of a group |
| CON1CC(O)(C#N)SO1 | 87.6 ± 2.1 | 22.8 ± 0.7 |  |
| CO[N+]1([O-])CC(O)(C#N)S1 | 87.7 ± 0.7 | 39.9 ± 0.8 |  |